Computed barriers for different R in [R][SiH2]OCC (loss of acetaldehyde) (gas phase, no zero-point energy; products apart; closed-shell steps only; lowest routes found; machine-learned potential)

R = methylsulfonyl: CCO[SiH2]S(C)(=O)=O → CC=O.CS(=O)(=O)[SiH3]

R,barrier / kcal/mol,reaction energy / kcal/mol
hydroxymethyl,70.8 ± 0.4,43.8 ± 0.4
cyano,72.0 ± 0.4,43.5 ± 0.4
methylsulfonyl,72.8 ± 0.6,45.2 ± 0.6
H,76.0 ± 0.3,40.7 ± 0.3
trifluoromethoxy,80.9 ± 0.6,47.9 ± 0.6